Loss of hydrogen sulfide, calculated reaction energy (gas phase, electronic energies; products apart; closed-shell steps only; ±0.02 eV)

reaction energy in eV
- CC=C=C(C)CN(O)S → CC=C=C(C)CN=O.S: 0.55
- C=C1CC1N(S)CC → C=C1CC1/N=C\C.S: 0.25
- CC(C)C1(S)NN1 → CC(C)C1=NN1.S: 1.23
- CC(=O)CCSS → CC(=O)CC=S.S: 1.11
- CCO[C@H](C)[C@@H](F)S → CCO/C(C)=C/F.S: 0.86
- C=C(S)COC → C=C=COC.S: 1.47